[2+2] cycloaddition, calculated barrier and reaction energy (electronic energies, gas phase; relative to separate molecules)

barrier, reaction energy in kcal/mol
- N#CF.O=C=C(F)F → O=C1N=C(F)C1(F)F: 15.8 ± 0.6, -53.8 ± 0.6
- C=NC1=C(Br)C1.CC(S)/C=C\F → C=N[C@]12C[C@@]1(Br)[C@@H](F)[C@@H]2[C@H](C)S: 30.1 ± 2.2, -50.0 ± 0.8
- N#CF.O=C=C(F)F → O=C1C(F)=NC1(F)F: 16.2 ± 0.6, -54.9 ± 0.6
- F/C=C(/F)CCl.S=CCCl → F[C@H]1[C@@H](CCl)S[C@@]1(F)CCl: 28.3 ± 2.1, -36.8 ± 0.7